Retro-[2+2] cycloaddition, calculated reaction energy and barrier (electronic energies, gas phase; products apart; closed-shell steps only; machine-learned potential)

(reaction energy, barrier; kJ/mol)
N[C@@H]1O[C@@H](N)O1 → NC=O.NC=O: -96 ± 2, 83 ± 2
CO[C@H]1O[C@@](F)(Cl)S1 → COC=S.O=C(F)Cl: -42 ± 2, 112 ± 2
C=CC1(O)CCO1 → C=CC(=C)O.C=O: 53 ± 1, 209 ± 1
C[C@H]1C[Si@@H](CN)C1=O → C=CC.NC[SiH]=C=O: 159 ± 2, 215 ± 3
CC#CC#CC1CO/C1=N\C → C=CC#CC#CC.CN=C=O: -34 ± 3, 224 ± 3
C=C1N=C(CC)S1 → C=C=S.CCC#N: 38 ± 2, 230 ± 2
CC[C@]1(C)CC(=N)[C@@H]1C → C=C(C)CC.CC=C=N: 126 ± 3, 247 ± 3
CC1=CCOC12COC2=O → C=O.CC1=CCOC1=C=O: 190 ± 2, 248 ± 2
C/N=C1\[C@H](F)[C@H](C)N1P → C/C=C\F.CN=C=NP: 73 ± 3, 256 ± 3
C[C@]1(F)OC[C@H]1CF → C/C(F)=C/CF.C=O: 87 ± 2, 287 ± 2